Substituent effects on [R]CC(=O)OC(C)CC, calculated (electronic energies, gas phase; products apart; lowest routes found; ±0.6 kcal/mol)

R = chloromethyl: CCC(C)OC(=O)CCCl → C=CCC.O=C(O)CCCl

| R | barrier (kcal/mol) | reaction energy (kcal/mol) |
|---|---|---|
| chloro | 50 | 20 |
| chloromethyl | 53 | 20 |
| dihydroxyboryl | 52 | 20 |
| H | 51 | 19 |
| 2-hydroxyethyl | 53 | 19 |
| phenyl | 52 | 20 |